[1,3] hydrogen shift: 10 computed examples (electronic energies, gas phase; closed-shell steps only; machine-learned potential)

reaction energy, barrier in kJ/mol
CC#CC(C)OS(C)(=O)=O | C=S(=O)(O)OC(C)C#CC | 202 ± 3 | 293 ± 3
CS(=O)C1CN1 | C[S+](O)[C-]1CN1 | 172 ± 2 | 216 ± 2
C[C@@H]1NCO[C@H]1C(=N)N=O | CC1NCO/C1=C(/N)N=O | -26 ± 9 | 345 ± 9
O/C(F)=C/OP | O=C(F)COP | -102 ± 2 | 233 ± 2
C=C[C@@]1(N)C[C@@]1(C)C(N)=C=O | C=C[C@@]1(N)C[C@@]1(C)C(=N)C=O | -43 ± 3 | 334 ± 4
C=C1NCC(C)(C)C1(N)N | CC1=NCC(C)(C)C1(N)N | -23 ± 3 | 276 ± 3
CC(C=C(N)N)C(C)(C)C | CC(/C=C(/[NH-])[NH3+])C(C)(C)C | 188 ± 3 | 228 ± 3
C/C(=C(\O)Cl)C(C)C[SiH3] | C[C@H](C(=O)Cl)[C@@H](C)C[SiH3] | -71 ± 3 | 272 ± 3
PC1=C=NC=[NH+][N-]1 | P=c1cnc[nH+][n-]1 | -156 ± 2 | 91 ± 2
C[SiH2]C(=S)/N=C/Br | C/[SiH]=C(S)/N=C/Br | 80 ± 2 | 229 ± 2